Isomers by computed energy, kJ/mol (gas phase, no zero-point energy; best shapes found; ±2 kJ/mol)

| isomer | energy |
|---|---|
| C=C1COC=C1N | 0 |
| C=C1COCC1=N | 8 |
| C=C(C#N)COC | 9 |
| C=CCOCC#N | 27 |
| C1NC2=C1COC2 | 162 |

| isomer | energy |
|---|---|
| CO/C(Cl)=C(\CF)C(C)(O)F | 0 |
| CO/C(CF)=C(\Cl)C(C)(O)F | 17 |
| CO[C@@H](CF)[C@@]1(Cl)O[C@@]1(C)F | 62 |